Easiest reactions found, calculated (gas phase, no zero-point energy; reactants and products apart; from a machine-learned potential)

Reactant: Br.O=C/C=C/Br
Product: O/C=C\C(Br)Br
Barrier: 37 ± 2 kJ/mol
Reaction energy: -38 ± 2 kJ/mol

Reactant: Br.O=C/C=C/Br
Product: OC(Br)/C=C/Br
Barrier: 70 ± 2 kJ/mol
Reaction energy: -39 ± 2 kJ/mol

Reactant: Br.O=C/C=C/Br
Product: O=CCC(Br)Br
Barrier: 166 ± 2 kJ/mol
Reaction energy: -65 ± 2 kJ/mol

Reactant: Br.O=C/C=C/Br
Product: BrC/C=C\OBr
Barrier: 178 ± 9 kJ/mol
Reaction energy: 100 ± 2 kJ/mol

Reactant: Br.O=C/C=C/Br
Product: O=CC(Br)CBr
Barrier: 182 ± 2 kJ/mol
Reaction energy: -74 ± 2 kJ/mol

Reactant: Br.O=C/C=C/Br
Product: O=C(Br)/C=C/Br.[H][H]
Barrier: 227 ± 2 kJ/mol
Reaction energy: 33 ± 2 kJ/mol

Reactant: Cl.O=C/C=C/CCO
Product: OCC/C=C/C(O)Cl
Barrier: 85 ± 2 kJ/mol
Reaction energy: -30 ± 2 kJ/mol

Reactant: Cl.O=C/C=C/CCO
Product: O/C=C/C(Cl)CCO
Barrier: 146 ± 2 kJ/mol
Reaction energy: -32 ± 2 kJ/mol

Reactant: Cl.O=C/C=C/CCO
Product: O=CCC(Cl)CCO
Barrier: 173 ± 2 kJ/mol
Reaction energy: -64 ± 2 kJ/mol

Reactant: Cl.O=C/C=C/CCO
Product: O=CC(Cl)CCCO
Barrier: 188 ± 2 kJ/mol
Reaction energy: -56 ± 2 kJ/mol

Reactant: Cl.N#C/C=C\C=O
Product: N#C/C=C\C(O)Cl
Barrier: 115 ± 2 kJ/mol
Reaction energy: -39 ± 2 kJ/mol

Reactant: Cl.N#C/C=C\C=O
Product: N=C(Cl)/C=C\C=O
Barrier: 165 ± 2 kJ/mol
Reaction energy: -5 ± 2 kJ/mol

Reactant: Cl.N#C/C=C\C=O
Product: N#CC(Cl)/C=C/O
Barrier: 174 ± 2 kJ/mol
Reaction energy: -18 ± 2 kJ/mol

Reactant: Cl.N#C/C=C\C=O
Product: N=C=CC(Cl)C=O
Barrier: 180 ± 2 kJ/mol
Reaction energy: 43 ± 2 kJ/mol

Reactant: Cl.N#C/C=C\C=O
Product: N#CCC(Cl)C=O
Barrier: 206 ± 2 kJ/mol
Reaction energy: -63 ± 2 kJ/mol

Reactant: Cl.N#C/C=C\C=O
Product: N#CC(Cl)CC=O
Barrier: 218 ± 2 kJ/mol
Reaction energy: -49 ± 2 kJ/mol

Reactant: CS(=O)/C=C/C=O.Cl
Product: C[S+](O)[CH-]C(Cl)C=O
Barrier: 52 ± 2 kJ/mol
Reaction energy: 37 ± 2 kJ/mol

Reactant: CS(=O)/C=C/C=O.Cl
Product: CS(=O)/C=C/C(O)Cl
Barrier: 108 ± 2 kJ/mol
Reaction energy: -34 ± 2 kJ/mol

Reactant: CS(=O)/C=C/C=O.Cl
Product: CS(=O)C(Cl)CC=O
Barrier: 174 ± 2 kJ/mol
Reaction energy: -64 ± 2 kJ/mol

Reactant: CS(=O)/C=C/C=O.Cl
Product: CS(=O)CC(Cl)C=O
Barrier: 194 ± 2 kJ/mol
Reaction energy: -68 ± 2 kJ/mol

Reactant: CS/C=C\C=O.Cl
Product: CSC(Cl)/C=C\O
Barrier: 53 ± 3 kJ/mol
Reaction energy: -26 ± 2 kJ/mol

Reactant: CS/C=C\C=O.Cl
Product: CS/C=C\C(O)Cl
Barrier: 75 ± 2 kJ/mol
Reaction energy: -27 ± 2 kJ/mol

Reactant: CS/C=C\C=O.Cl
Product: CSC(Cl)CC=O
Barrier: 120 ± 2 kJ/mol
Reaction energy: -51 ± 2 kJ/mol

Reactant: CS/C=C\C=O.Cl
Product: CSC(Cl)/C=C/O
Barrier: 130 ± 2 kJ/mol
Reaction energy: -17 ± 2 kJ/mol

Reactant: CS/C=C\C=O.Cl
Product: CSCC(Cl)C=O
Barrier: 203 ± 2 kJ/mol
Reaction energy: -49 ± 2 kJ/mol

Reactant: C=CC/C=C/C=O.Cl
Product: CC(Cl)C/C=C/C=O
Barrier: 160 ± 2 kJ/mol
Reaction energy: -89 ± 2 kJ/mol

Reactant: C=CC/C=C/C=O.Cl
Product: C=CCC(Cl)CC=O
Barrier: 172 ± 2 kJ/mol
Reaction energy: -64 ± 2 kJ/mol

Reactant: C=CC/C=C/C=O.Cl
Product: O=C/C=C/CCCCl
Barrier: 181 ± 2 kJ/mol
Reaction energy: -80 ± 2 kJ/mol

Reactant: C=CC/C=C/C=O.Cl
Product: C=CCCC(Cl)C=O
Barrier: 194 ± 2 kJ/mol
Reaction energy: -59 ± 2 kJ/mol

Reactant: CC(C)/C=C\C=O.Cl
Product: CC(C)/C=C\C(O)Cl
Barrier: 70 ± 2 kJ/mol
Reaction energy: -32 ± 2 kJ/mol

Reactant: CC(C)/C=C\C=O.Cl
Product: CC(C)CC(Cl)C=O
Barrier: 188 ± 2 kJ/mol
Reaction energy: -66 ± 2 kJ/mol

Reactant: Cl.O=C/C=C/CCl
Product: OC(Cl)/C=C/CCl
Barrier: 89 ± 2 kJ/mol
Reaction energy: -32 ± 2 kJ/mol

Reactant: Cl.O=C/C=C/CCl
Product: O/C=C/C(Cl)CCl
Barrier: 144 ± 2 kJ/mol
Reaction energy: -38 ± 2 kJ/mol

Reactant: Cl.O=C/C=C/CCl
Product: O=CCC(Cl)CCl
Barrier: 173 ± 2 kJ/mol
Reaction energy: -70 ± 2 kJ/mol

Reactant: Cl.O=C/C=C/CCl
Product: O=CC(Cl)CCCl
Barrier: 196 ± 2 kJ/mol
Reaction energy: -64 ± 2 kJ/mol

Reactant: Cl.O=C/C=C/c1ccc(F)cc1
Product: OC(Cl)/C=C/c1ccc(F)cc1
Barrier: 77 ± 4 kJ/mol
Reaction energy: -26 ± 4 kJ/mol

Reactant: Cl.O=C/C=C/c1ccc(F)cc1
Product: O=CC(Cl)/C=C1/C=CC(F)=CC1
Barrier: 191 ± 4 kJ/mol
Reaction energy: 83 ± 4 kJ/mol

Reactant: Cl.O=C/C=C/c1ccc(F)cc1
Product: O=CC(Cl)Cc1ccc(F)cc1
Barrier: 197 ± 4 kJ/mol
Reaction energy: -44 ± 4 kJ/mol

Reactant: Cl.O=C/C=C/C1CO1
Product: O[C@H](Cl)/C=C/[C@@H]1CO1
Barrier: 100 ± 2 kJ/mol
Reaction energy: -28 ± 2 kJ/mol

Reactant: Cl.O=C/C=C/C1CO1
Product: O=CC[C@H](Cl)[C@@H]1CO1
Barrier: 177 ± 2 kJ/mol
Reaction energy: -60 ± 2 kJ/mol

Reactant: Cl.O=C/C=C/C1CO1
Product: O=C[C@H](Cl)C[C@H]1CO1
Barrier: 198 ± 2 kJ/mol
Reaction energy: -59 ± 2 kJ/mol

Reactant: CC#C/C=C\C=O.Cl
Product: CC(Cl)=C=CCC=O
Barrier: 165 ± 2 kJ/mol
Reaction energy: -43 ± 2 kJ/mol

Reactant: CC#C/C=C\C=O.Cl
Product: C/C=C(Cl)\C=C/C=O
Barrier: 182 ± 2 kJ/mol
Reaction energy: -104 ± 2 kJ/mol

Reactant: CC#C/C=C\C=O.Cl
Product: CC#CCC(Cl)C=O
Barrier: 210 ± 2 kJ/mol
Reaction energy: -49 ± 2 kJ/mol

Reactant: C#CC/C=C/C=O.Cl
Product: C#CCC(Cl)/C=C\O
Barrier: 43 ± 2 kJ/mol
Reaction energy: -36 ± 2 kJ/mol

Reactant: C#CC/C=C/C=O.Cl
Product: C#CC/C=C/C(O)Cl
Barrier: 86 ± 2 kJ/mol
Reaction energy: -32 ± 2 kJ/mol

Reactant: C#CC/C=C/C=O.Cl
Product: C#CCC(Cl)CC=O
Barrier: 175 ± 2 kJ/mol
Reaction energy: -69 ± 2 kJ/mol

Reactant: C#CC/C=C/C=O.Cl
Product: C=C(Cl)C/C=C/C=O
Barrier: 177 ± 2 kJ/mol
Reaction energy: -133 ± 2 kJ/mol